Easiest reactions found, calculated (gas phase, no zero-point energy; products apart; closed-shell steps only; machine-learned potential)

From C=C(C#CC)NC

| product | barrier (eV) | reaction energy (eV) | kind |
|---|---|---|---|
| C=C=C=CC.C=N | 2.52 ± 0.02 | +1.43 ± 0.02 |  |
| CC#C/C(C)=N\C | 2.64 ± 0.02 | -0.21 ± 0.02 | [1,3] hydrogen shift |
| C=C=C=C(C)NC | 2.76 ± 0.02 | +0.34 ± 0.02 | [1,5] hydrogen shift |
| C=C(NC)C1=CC1 | 3.46 ± 0.02 | +0.87 ± 0.02 |  |

---

From CO[C@@](C)(F)[C@]12C[C@H]1C2

| product | barrier (eV) | reaction energy (eV) | kind |
|---|---|---|---|
| C=C(OC)[C@]12C[C@H]1C2.F | 1.68 ± 0.03 | +0.77 ± 0.03 | loss of hydrogen fluoride |
| C=CC(=C)C(C)(F)OC | 1.99 ± 0.03 | -0.94 ± 0.03 |  |
| CO/C(C)=C1/CC1CF | 3.04 ± 0.03 | +0.13 ± 0.03 |  |

---

From CC(C)(O)OCP

| product | barrier (eV) | reaction energy (eV) | kind |
|---|---|---|---|
| CC(C)=O.OCP | 1.92 ± 0.02 | +0.47 ± 0.02 | loss of acetone |
| C=P.CC(C)(O)O | 2.22 ± 0.02 | +0.53 ± 0.02 |  |
| C=O.CC(C)=O.P | 2.61 ± 0.02 | +1.23 ± 0.02 |  |
| C=C(C)OCP.O | 2.85 ± 0.02 | +0.78 ± 0.02 | loss of water |
| CC1(C)OCPO1.[H][H] | 3.02 ± 0.02 | +0.33 ± 0.02 | loss of hydrogen |
| C.CC(=O)OCP | 3.48 ± 0.02 | -0.19 ± 0.02 | loss of methane |

---

From CC1=NC(Cl)(CO)OCO1

| product | barrier (eV) | reaction energy (eV) | kind |
|---|---|---|---|
| C=O.CC(=O)/N=C(\Cl)CO | 1.54 ± 0.03 | +0.98 ± 0.03 | retro-[4+2] cycloaddition |
| CC1=N/C(=C/O)OCO1.Cl | 1.54 ± 0.03 | +0.72 ± 0.03 | loss of hydrogen chloride |
| CC1=N/C(=C\O)OCO1.Cl | 1.62 ± 0.03 | +0.70 ± 0.03 | loss of hydrogen chloride |
| C=C1NC(Cl)(CO)OCO1 | 3.07 ± 0.03 | +0.69 ± 0.03 | [1,3] hydrogen shift |

---

From CC1=C[C@@](N)(O)[C@H]2[C@H](S)[C@@H]12

| product | barrier (eV) | reaction energy (eV) | kind |
|---|---|---|---|
| CC(/C=C(/N)O)=C/C=C/S | 2.12 ± 0.09 | +0.13 ± 0.03 |  |
| CC1=CC(=N)[C@H]2[C@H](S)[C@@H]12.O | 2.22 ± 0.03 | +0.33 ± 0.03 | loss of water |
| CC1=C[C@@](N)(O)[C@@H](C=S)C1 | 2.73 ± 0.03 | -0.28 ± 0.03 |  |
| CC1=C[C@@](N)(O)C[C@H]1C=S | 2.86 ± 0.03 | -0.34 ± 0.03 |  |

---

From NNSCC1CSC1

| product | barrier (eV) | reaction energy (eV) | kind |
|---|---|---|---|
| C=C1CSC1.NNS | 2.58 ± 0.03 | +1.12 ± 0.02 |  |